Computed reactions, easiest found (gas phase, no zero-point energy; products apart; closed-shell steps only)

Reactant: C=C(S)[C@@H]1C[C@H]1CF
Product: CC(=S)[C@@H]1C[C@H]1CF
Reaction energy: -30 ± 2 kJ/mol
Barrier: 223 ± 2 kJ/mol

Reactant: C=C(S)[C@@H]1C[C@H]1CF
Product: FCC1CC=C(S)C1
Reaction energy: -101 ± 2 kJ/mol
Barrier: 229 ± 9 kJ/mol

Reactant: C=C(S)[C@@H]1C[C@H]1CF
Product: C=C1SC1CCCF
Reaction energy: -6 ± 2 kJ/mol
Barrier: 244 ± 2 kJ/mol

Reactant: C=C(S)[C@@H]1C[C@H]1CF
Product: C=C(S)C1CC1=C.F
Reaction energy: 96 ± 2 kJ/mol
Barrier: 302 ± 2 kJ/mol

Reactant: C=C(S)[C@@H]1C[C@H]1CF
Product: C=C(/C=C(\C)S)CF
Reaction energy: -28 ± 2 kJ/mol
Barrier: 351 ± 9 kJ/mol

Reactant: OC1N=C(Cl)ON1
Product: N#CCl.[O-]/[NH+]=C\O
Reaction energy: 112 ± 2 kJ/mol
Barrier: 170 ± 2 kJ/mol

Reactant: OC1N=C(Cl)ON1
Product: NO/C(Cl)=N\C=O
Reaction energy: 24 ± 2 kJ/mol
Barrier: 180 ± 2 kJ/mol

Reactant: OC1N=C(Cl)ON1
Product: O=C(Cl)N1NC1O
Reaction energy: -16 ± 2 kJ/mol
Barrier: 187 ± 9 kJ/mol

Reactant: OC1N=C(Cl)ON1
Product: Clc1ncno1.O
Reaction energy: -43 ± 2 kJ/mol
Barrier: 191 ± 2 kJ/mol

Reactant: OC1N=C(Cl)ON1
Product: N/C(O)=N\C(=O)Cl
Reaction energy: -279 ± 2 kJ/mol
Barrier: 192 ± 2 kJ/mol

Reactant: OC1N=C(Cl)ON1
Product: N=C(Cl)ONC=O
Reaction energy: -2 ± 2 kJ/mol
Barrier: 207 ± 2 kJ/mol

Reactant: C[SiH2]/C(S)=C(/C)N
Product: C[SiH2][C@@H]1S[C@]1(C)N
Reaction energy: 5 ± 2 kJ/mol
Barrier: 161 ± 2 kJ/mol

Reactant: C[SiH2]/C(S)=C(/C)N
Product: C[SiH2]C(S)C(C)=N
Reaction energy: 3 ± 2 kJ/mol
Barrier: 230 ± 2 kJ/mol

Reactant: C[SiH2]/C(S)=C(/C)N
Product: C.CC(=N)C(=[SiH2])S
Reaction energy: 199 ± 2 kJ/mol
Barrier: 254 ± 2 kJ/mol

Reactant: C[SiH2]/C(S)=C(/C)N
Product: [CH2-]/C([NH3+])=C(\S)[SiH2]C
Reaction energy: 216 ± 2 kJ/mol
Barrier: 315 ± 2 kJ/mol

Reactant: C[SiH2]/C(S)=C(/C)N
Product: C.C[SiH2]C(S)=C=N
Reaction energy: 110 ± 2 kJ/mol
Barrier: 433 ± 2 kJ/mol

Reactant: CCOC(Br)/N=C(\C)F
Product: Br.C=C(F)/N=C/OCC
Reaction energy: 65 ± 3 kJ/mol
Barrier: 118 ± 3 kJ/mol

Reactant: CCOC(Br)/N=C(\C)F
Product: Br.C=C(F)/N=C\OCC
Reaction energy: 98 ± 3 kJ/mol
Barrier: 130 ± 3 kJ/mol

Reactant: CCOC(Br)/N=C(\C)F
Product: CCOC(C)(F)/N=C\Br
Reaction energy: 0 ± 3 kJ/mol
Barrier: 228 ± 3 kJ/mol

Reactant: CCOC(Br)/N=C(\C)F
Product: C=C(F)/N=C\Br.CCO
Reaction energy: 122 ± 3 kJ/mol
Barrier: 240 ± 3 kJ/mol

Reactant: CCOC(Br)/N=C(\C)F
Product: C=C(F)/N=C/Br.CCO
Reaction energy: 115 ± 3 kJ/mol
Barrier: 251 ± 3 kJ/mol

Reactant: CCOC(Br)/N=C(\C)F
Product: C/C(F)=N\C(O)Br.C=C
Reaction energy: 78 ± 3 kJ/mol
Barrier: 260 ± 3 kJ/mol